Loss of hydrogen fluoride, calculated barrier and reaction energy (gas phase, electronic energies; products apart; closed-shell steps only; ±3 kJ/mol)

barrier, reaction energy in kJ/mol
COCC[C@](O)(F)[C@@H](C)F → COCCC(=O)C(C)F.F: 210, 60
CNSC[C@](O)(F)[C@H](C)C=O → CNSC/C(O)=C(\C)C=O.F: 212, 44
CNC1(CF)CCC1 → CN=C1CCCC1.F: 226, -64
FCC(F)CBr → C=C(F)CBr.F: 289, 47
CN1OCCP1F → CN1OCC=P1.F: 255, 187
CCCC(C)(CC)OF → CCCC1(CC)CO1.F: 193, -205